Loss of formaldehyde, calculated barrier and reaction energy (gas phase, electronic energies; reactants and products apart; closed-shell steps only; machine-learned potential)

(barrier, reaction energy; kcal/mol)
O=C=C[N+](=O)[O-].[CH2-][S+](C)C>>C=O.CSC.O=C=CN=O  20.2 ± 0.8  -43.8 ± 0.7
C=C1C(P(CC)OC)N1OC>>C=O.CCP(OC)C1N=C1C  30.2 ± 0.8  -28.3 ± 0.8
COC(C)N=S>>C/C=N/S.C=O  30.9 ± 2.0  -3.9 ± 2.0
CCN(CO)CNC>>C=O.CCNCNC  40.7 ± 0.6  +18.6 ± 0.6
CC/C(C)=C(/CCO)SN>>C=C(SN)C(C)CC.C=O  44.8 ± 0.7  +21.7 ± 0.7
CO[C@@]1(C=C=S)C[C@H](N)N1>>C=O.NC1C/C(=C/C=S)N1  45.6 ± 0.8  -3.1 ± 0.7
COC(S)C#CCC(C)=S>>C=O.CC(=S)CC=C=CS  49.3 ± 0.7  +8.9 ± 0.7
C=C=C(OC)C(C=O)CC>>C=O.CC#CC(C=O)CC  51.1 ± 0.4  +9.8 ± 0.4
COC(N)(O)/C(Cl)=C/S>>C=O.N/C(O)=C(/Cl)CS  52.8 ± 0.6  +17.4 ± 0.6
COC(C)N(OC)C(C)=O>>C=O.COC(C)/N=C(\C)O  55.9 ± 0.7  -11.3 ± 0.7
CCC(OC)(ON)C(C)=O>>C=O.CC/C(ON)=C(/C)O  60.7 ± 0.7  +29.2 ± 0.7
CN/C(CO)=C(\C)N(C)C>>C=O.CN/C=C(\C)N(C)C  102.3 ± 0.7  +19.3 ± 0.7